Calculated reactions, lowest barriers found (gas phase, electronic energies; reactants and products apart; closed-shell steps only)

Reactions of CO[C@@]1(O)OCO[C@@H]1C
* COC(=O)C(C)OCO, ΔE = -0.33 ± 0.02 eV; activation energy 1.46 ± 0.02 eV
* CC1OCOC1=O.CO, ΔE = +0.20 ± 0.02 eV; activation energy 1.79 ± 0.02 eV  (loss of methanol)
* C=CC(O)(OC)OCO, ΔE = +0.60 ± 0.02 eV; activation energy 3.03 ± 0.02 eV

---

Reactions of CC1=CN(NC=N)C(=O)C1
* CC1=C[N+](/N=C\[NH-])=C(O)C1, ΔE = +0.97 ± 0.03 eV; activation energy 1.11 ± 0.03 eV  ([1,4] hydrogen shift)
* Cc1cc([O-])n(NC=[NH2+])c1, ΔE = +1.22 ± 0.03 eV; activation energy 1.51 ± 0.03 eV  (hydrogen shift)
* CC1=CN(/N=C/N)C(=O)C1, ΔE = -0.25 ± 0.03 eV; activation energy 1.91 ± 0.03 eV  ([1,3] hydrogen shift)
* CC1(NC=N)C=NC(=O)C1, ΔE = -0.67 ± 0.03 eV; activation energy 2.11 ± 0.03 eV  ([3,3] sigmatropic shift)
* CC1=CC(=O)N=C1.N=CN, ΔE = +0.20 ± 0.03 eV; activation energy 2.45 ± 0.03 eV
* CC1=CN=C(ONC=N)C1, ΔE = +1.38 ± 0.03 eV; activation energy 2.56 ± 0.03 eV  ([3,3] sigmatropic shift)
* CC1=C=NC(=O)C1.N=CN, ΔE = +2.88 ± 0.09 eV; activation energy 3.42 ± 0.03 eV
* CC12CC(=O)N(C1)N=CN2, ΔE = +0.15 ± 0.03 eV; activation energy 3.61 ± 0.03 eV

---

Reactions of N[C@@]1(F)CO[C@@H]2C[C@@H]21
* F.N=C1CO[C@@H]2C[C@H]12, ΔE = +0.62 ± 0.02 eV; activation energy 1.78 ± 0.02 eV  (loss of hydrogen fluoride)
* F.NC1=CO[C@@H]2C[C@H]12, ΔE = +0.73 ± 0.02 eV; activation energy 1.85 ± 0.02 eV  (loss of hydrogen fluoride)
* C=C1COCC1(N)F, ΔE = -0.24 ± 0.02 eV; activation energy 3.03 ± 0.03 eV
* [NH3+][C@@]1(F)CO[C@@H]2C[C-]21, ΔE = +3.17 ± 0.02 eV; activation energy 3.30 ± 0.02 eV  ([1,3] hydrogen shift)
* NC(F)(CO)C1C=C1, ΔE = +1.37 ± 0.02 eV; activation energy 3.64 ± 0.02 eV
* [CH2-][OH+][C@@H]1C[C@@H]1C(=N)F, ΔE = +3.91 ± 0.02 eV; activation energy 4.18 ± 0.03 eV
* N=C(F)COC1CC1, ΔE = +0.48 ± 0.02 eV; activation energy 4.43 ± 0.03 eV

---

Reactions of CC1=C(Br)CCSO1
* C=C(Br)C(C)=O.C=S, ΔE = +0.86 ± 0.03 eV; activation energy 1.49 ± 0.03 eV  (retro-[4+2] cycloaddition)
* CC(=O)C(Br)CC=S, ΔE = -0.40 ± 0.02 eV; activation energy 2.16 ± 0.03 eV
* C=C/C(Br)=C(/C)OS, ΔE = +0.94 ± 0.03 eV; activation energy 3.28 ± 0.03 eV

---

Reactions of CCON1C=CC1(C)Br
* CCO/N=C/C=C(\C)Br, ΔE = -1.04 ± 0.03 eV; activation energy 0.67 ± 0.03 eV  (ring opening)
* CCO/N=C/C=C(/C)Br, ΔE = -1.09 ± 0.03 eV; activation energy 0.92 ± 0.03 eV  (ring opening)
* CC1(Br)CC=N1.CC=O, ΔE = -1.38 ± 0.03 eV; activation energy 1.62 ± 0.03 eV  (loss of acetaldehyde)
* CCO[C@@H]1[C@H]2N1[C@@]2(C)Br, ΔE = -0.63 ± 0.03 eV; activation energy 2.43 ± 0.09 eV

---

Reactions of C#CCC(=O)S.C=CC(=N)C=C
* C=CC1=CCC(CC(=O)S)=CN1, ΔE = -2.60 ± 0.04 eV; activation energy 1.29 ± 0.04 eV  ([4+2] cycloaddition)
* C#C/C=C(\S)OCCC(=N)C=C, ΔE = -0.05 ± 0.04 eV; activation energy 1.77 ± 0.04 eV  (addition)

---

Reactions of CC(C)N(C)C[SiH2]C=O
* CC(C)[NH+](C)C/[SiH]=C\[O-], ΔE = +0.88 ± 0.03 eV; activation energy 1.84 ± 0.03 eV  ([1,3] hydrogen shift)
* CC(C)N(C)C/[SiH]=C/O, ΔE = +1.08 ± 0.03 eV; activation energy 2.77 ± 0.03 eV  ([1,3] hydrogen shift)

---

Reactions of O=C1CC(C2CC2)C(=O)O1
* O=C=CC(C(=O)O)C1CC1, ΔE = +1.09 ± 0.02 eV; activation energy 2.81 ± 0.02 eV
* O=C=C(CC(=O)O)C1CC1, ΔE = +1.05 ± 0.02 eV; activation energy 2.95 ± 0.02 eV
* C=C(C)C1CC(=O)OC1=O, ΔE = -0.34 ± 0.02 eV; activation energy 3.13 ± 0.09 eV
* O=C1OC(O)=CC1C1CC1, ΔE = +0.95 ± 0.02 eV; activation energy 3.49 ± 0.02 eV  ([1,3] hydrogen shift)
* O=C1CC(C2CC2)=C(O)O1, ΔE = +0.87 ± 0.02 eV; activation energy 3.54 ± 0.02 eV  ([1,3] hydrogen shift)
* C1=CC1.O=C1CC=C(O)O1, ΔE = +3.17 ± 0.02 eV; activation energy 3.68 ± 0.02 eV
* O=C1O[C@@]2(O)C[C@@H]1[C@@H]1C[C@@H]12, ΔE = +0.49 ± 0.02 eV; activation energy 3.78 ± 0.02 eV